Computed reactions, easiest found (gas phase, no zero-point energy; relative to separate molecules; ±1 kcal/mol)

C=C(C)CC(=O)OP(=O)(O)O.O=[O+][O-]
  CC1(CC(=O)OP(=O)(O)O)COOO1   barrier 3.6 kcal/mol   ΔE -57.8 kcal/mol
  C=C(C)CC(=O)OP1(O)(O)OOOO1   barrier 35.9 kcal/mol   ΔE 26.4 kcal/mol